Isomers by computed energy, kcal/mol (gas phase, no zero-point energy; best shapes found; from a machine-learned potential, ±0.6 kcal/mol)

| isomer | energy |
|---|---|
| CCCC(=S)NCO | 0 |
| CCCC(=S)OCN | 6 |
| CCCC1(S)NCO1 | 31 |

---

| isomer | energy |
|---|---|
| CCN=C=C(N)N(O)C#N | 0 |
| CC[N+]#CC(N)N([O-])C#N | 20 |
| CCN=C=C(N)N([O-])C#[NH+] | 27 |